Substituent effects on [R]c1cc(C=O)[nH]n1 ([1,5] hydrogen shift), calculated (gas phase, electronic energies; closed-shell steps only; lowest routes found; from a machine-learned potential, ±0.6 kcal/mol)

R = trimethylsilyl: C[Si](C)(C)c1cc(C=O)[nH]n1 → C[Si](C)(C)c1cc(C=O)n[nH]1

| R | barrier (kcal/mol) | reaction energy (kcal/mol) |
|---|---|---|
| methyl | 52.1 | +0.1 |
| methoxy | 52.4 | +2.0 |
| carbamoyl | 55.0 | +1.1 |
| fluoro | 53.4 | +3.5 |
| H | 52.8 | +0.3 |
| amino | 51.3 | +2.3 |
| trimethylsilyl | 52.2 | -1.4 |